Loss of chloride: 5 computed examples (electronic energies, gas phase; products in contact; closed-shell steps only; ±0.6 kcal/mol)

barrier, reaction energy in kcal/mol
CN(C)CC(=O)Cl | C=[N+](C)CC=O.[Cl-] | 53.5 | 29.6
C=CC(Cl)(CBr)SC | C=C=C(CBr)[SH+]C.[Cl-] | 84.3 | 53.0
C=C(C)[C@]1(Cl)OC[C@H]1C | C=C(C)C1=C(C)C[OH+]1.[Cl-] | 91.9 | 63.7
CC1=N[C@H](Cl)[C@@H](C)CN1 | CC1=[NH+]C[C@@H]2C[C@@H]2N1.[Cl-] | 79.0 | 21.3
C=C=C(P)[C@]1(Cl)OCC[C@H]1N | C=C=C(P)C1=C(N)CC[OH+]1.[Cl-] | 90.4 | 53.0